Computed reactions, easiest found (electronic energies, gas phase; relative to separate molecules; products apart, ions in contact; closed-shell steps only)

Reactant: CCCOSO.FC#CC(F)P
Product: CCCOSO/C(F)=C/C(F)P
Barrier: 37.6 ± 0.8 kcal/mol
Reaction energy: -49.5 ± 0.8 kcal/mol


Reactant: C[C@H]1N[C@@H]2O[C@](N)([C@H]1O)[C@H]2F
Product: C[C@@H](NC=O)[C@H](O)/C(N)=C/F
Barrier: 34.1 ± 0.9 kcal/mol
Reaction energy: -15.6 ± 0.8 kcal/mol

Reactant: C[C@H]1N[C@@H]2O[C@](N)([C@H]1O)[C@H]2F
Product: C[C@@H](N/C=C/F)[C@H](O)C(N)=O
Barrier: 50.5 ± 0.8 kcal/mol
Reaction energy: -16.2 ± 0.8 kcal/mol

Reactant: C[C@H]1N[C@@H]2O[C@](N)([C@H]1O)[C@H]2F
Product: C[C@H]1[NH2+][C@@H]2O[C@@](N)([C-]2F)[C@H]1O
Barrier: 68.6 ± 0.8 kcal/mol
Reaction energy: 62.6 ± 0.8 kcal/mol

Reactant: C[C@H]1N[C@@H]2O[C@](N)([C@H]1O)[C@H]2F
Product: C[C@H]1N[C@@H]2O[C@]([NH3+])([C-]1O)[C@H]2F
Barrier: 83.7 ± 0.8 kcal/mol
Reaction energy: 77.8 ± 0.8 kcal/mol

Reactant: C[C@H]1N[C@@H]2O[C@](N)([C@H]1O)[C@H]2F
Product: C=C[C@H](O)[C@@]1(N)O[C@@H](N)[C@@H]1F
Barrier: 85.9 ± 0.8 kcal/mol
Reaction energy: 9.1 ± 0.8 kcal/mol


Reactant: C/C=C(\N)C(C)(O)O
Product: C/C=C(\N)C(C)=O.O
Barrier: 47.5 ± 0.6 kcal/mol
Reaction energy: 3.6 ± 0.6 kcal/mol

Reactant: C/C=C(\N)C(C)(O)O
Product: C.C/C=C(\N)C(=O)O
Barrier: 79.3 ± 0.6 kcal/mol
Reaction energy: -5.2 ± 0.6 kcal/mol


Reactant: C[C@]1(Cl)O[C@@H](O)[C@H]1SP
Product: C[C@@](O)(Cl)[C@@H](C=O)SP
Barrier: 47.1 ± 0.6 kcal/mol
Reaction energy: -8.7 ± 0.6 kcal/mol

Reactant: C[C@]1(Cl)O[C@@H](O)[C@H]1SP
Product: C/C(Cl)=C/SP.O=CO
Barrier: 54.9 ± 0.6 kcal/mol
Reaction energy: -2.7 ± 0.7 kcal/mol


Reactant: C=C(F)NCC.CCC1(O)N=N1
Product: CC/N=C(\F)CN1NC1(O)CC
Barrier: 21.4 ± 0.8 kcal/mol
Reaction energy: -20.3 ± 0.9 kcal/mol

Reactant: C=C(F)NCC.CCC1(O)N=N1
Product: C=C(F)[N-]CC.CCC1(O)N=[NH+]1
Barrier: 44.5 ± 2.2 kcal/mol
Reaction energy: 37.0 ± 2.2 kcal/mol

Reactant: C=C(F)NCC.CCC1(O)N=N1
Product: CCNC(F)COC1(CC)N=N1
Barrier: 66.5 ± 0.8 kcal/mol
Reaction energy: -12.5 ± 0.8 kcal/mol


Reactant: CC(=O)/C(=C/O)CC(C)N
Product: C=C(C=O)C(C)=O.CCN
Barrier: 72.7 ± 0.7 kcal/mol
Reaction energy: 29.6 ± 0.7 kcal/mol

Reactant: CC(=O)/C(=C/O)CC(C)N
Product: C=C(CO)C(C)=O.C=CN
Barrier: 72.7 ± 0.7 kcal/mol
Reaction energy: 35.1 ± 0.7 kcal/mol

Reactant: CC(=O)/C(=C/O)CC(C)N
Product: CC(=O)/C(C)=C/O.CC=N
Barrier: 88.4 ± 2.1 kcal/mol
Reaction energy: 25.1 ± 0.7 kcal/mol

Reactant: CC(=O)/C(=C/O)CC(C)N
Product: C.CC(=O)/C(=C/O)CC=N
Barrier: 95.0 ± 2.1 kcal/mol
Reaction energy: 17.6 ± 0.7 kcal/mol